Isomers, calculated energies in kcal/mol (gas phase, electronic energies; best shapes found; from a machine-learned potential, ±0.6 kcal/mol)

CC1CN=CCC1=N  0.0
CC1=C(N)CC=NC1  0.5
CC12CN1CCC2=N  15.6
C=C1CN[C@H]2C[C@@]12N  23.5
CC1=C([NH3+])C=C[N-]C1  56.7

---

C[C@H]1COCC[C@@]1(N)O  0.0
CC1(C)OCCC1(N)O  1.2
CC1(C)[C@H](O)C[C@]1(N)O  11.6
C=C(C)C(N)(O)CCO  14.4
C=C(C)C([NH3+])(O)[CH-]CO  68.9